Easiest reactions found, calculated (gas phase, electronic energies; products apart; closed-shell steps only)

product, barrier, reaction energy (kcal/mol)

From CC(=O)OC=C=CO
C#CC(O)OC(C)=O	39.9 ± 0.3	-3.4 ± 0.3  ([3,3] sigmatropic shift)
CC(=O)O/C=C/C=O	42.4 ± 0.3	-27.5 ± 0.3  ([1,3] hydrogen shift)
CC(=O)/C(C=O)=C/O	43.2 ± 0.4	-31.0 ± 0.3  ([1,3] shift of a group)
C=C=O.O=C/C=C\O	49.9 ± 0.3	+10.2 ± 0.3  (loss of ketene)
CC=O.O=CC#CO	74.7 ± 0.4	+36.2 ± 0.3  (loss of acetaldehyde)
C=C(O)OC=C=CO	79.4 ± 0.3	+28.2 ± 0.3  ([1,3] hydrogen shift)

---

From CN(C)C=C=CCF
C=CC#CN(C)C.F	64.3 ± 0.7	+12.4 ± 0.6  (loss of hydrogen fluoride)
CN(C)/C=C1/CC1F	72.2 ± 0.6	+4.1 ± 0.6
C=C=C=CN(C)C.F	72.8 ± 0.6	+14.8 ± 0.6  (loss of hydrogen fluoride)

---

From CS(=O)C=C=COc1ccccc1
C[S+](O)[C-]=C=COc1ccccc1	44.0 ± 0.9	+30.2 ± 0.9  ([1,3] hydrogen shift)
C#CC(C1C=CC=CC1=O)S(C)=O	45.4 ± 0.9	+5.1 ± 0.9  ([3,3] sigmatropic shift)